Easiest reactions found, calculated (electronic energies, gas phase; reactants and products apart)

From C/C=C(C)\C=C/Cl
→ C=C/C(C)=C\CCl: activation energy 40.7 ± 0.5 kcal/mol, reaction energy -0.9 ± 0.5 kcal/mol
→ CC1=C[C@@H](Cl)[C@@H]1C: activation energy 54.2 ± 0.5 kcal/mol, reaction energy 3.8 ± 0.5 kcal/mol
→ C=C[C@@]1(C)C[C@H]1Cl: activation energy 65.3 ± 2.1 kcal/mol, reaction energy 10.4 ± 0.5 kcal/mol
→ C=C(Cl)/C(C)=C\C: activation energy 88.1 ± 0.5 kcal/mol, reaction energy -0.9 ± 0.5 kcal/mol

* * *

From C=CC(=O)N=C.CC/C=C(/C)F
→ C=CC1=NC[C@@H](CC)[C@@](C)(F)O1: activation energy 19.5 ± 0.8 kcal/mol, reaction energy -38.5 ± 0.8 kcal/mol
→ C=C/C(O)=N/C/C(CC)=C(\C)F: activation energy 25.9 ± 0.8 kcal/mol, reaction energy -19.2 ± 0.8 kcal/mol
→ C=NC1=CC[C@@H](CC)[C@@](C)(F)O1: activation energy 27.9 ± 0.8 kcal/mol, reaction energy -32.8 ± 0.8 kcal/mol
→ C=NC(=O)CCC(C)(F)/C=C\C: activation energy 29.6 ± 0.8 kcal/mol, reaction energy -23.6 ± 0.8 kcal/mol
→ C=NC(=O)CCC(C)(F)/C=C/C: activation energy 31.3 ± 0.8 kcal/mol, reaction energy -26.3 ± 0.8 kcal/mol
→ C=N/C(O)=C/CC/C(F)=C/CC: activation energy 54.2 ± 0.8 kcal/mol, reaction energy -9.5 ± 0.8 kcal/mol
→ C=NC(=O)C(=C)[C@@H](CC)[C@@H](C)F: activation energy 94.9 ± 0.9 kcal/mol, reaction energy -24.5 ± 0.8 kcal/mol

* * *

From C#[N+][O-].C=CCOP(=O)(O)O
→ O=P(O)(O)OCC1CC=NO1: activation energy 9.3 ± 0.8 kcal/mol, reaction energy -50.6 ± 0.8 kcal/mol
→ O=P(O)(O)OCC1C=NOC1: activation energy 12.1 ± 0.8 kcal/mol, reaction energy -44.4 ± 0.8 kcal/mol
→ C=CC[O+](/C=N\O)P(=O)([O-])O: activation energy 21.8 ± 0.8 kcal/mol, reaction energy 7.0 ± 0.8 kcal/mol
→ C=CCOP1(O)(O)OC=NO1: activation energy 26.1 ± 0.8 kcal/mol, reaction energy -23.0 ± 0.8 kcal/mol
→ C=CCOP(=O)=O.O/C=N\O: activation energy 26.4 ± 0.8 kcal/mol, reaction energy 16.1 ± 0.8 kcal/mol
→ C=CCOP1(O)(O)C=NOO1: activation energy 59.6 ± 0.8 kcal/mol, reaction energy 52.8 ± 0.8 kcal/mol